Isomers by computed energy, kcal/mol (gas phase, no zero-point energy; best shapes found)

C/C=C\N=C\O < C/C=C/N=C/O < C=C/C=N/CO < OCN1C=CC1 < C/C=C\N1CO1
0.0, 0.2 ± 0.4, 12.9 ± 0.4, 33.1 ± 0.4, 59.1 ± 0.4

CCC(=COCSC)CC < CC/C=C(\C)COCSC < CC[C@@H]1[C@@H](C)[C@H]1OCSC
0.0, 1.4 ± 0.7, 5.8 ± 0.7

CC#C/C(CO)=C(\C)C#N < C=C=C=C1COC(=N)C1C < C=C=C=C(CO)C(C)C#N
0.0, 11.0 ± 0.7, 16.1 ± 0.7

C=C/C(N)=C(\F)SCC(C)F < C[C@@H](F)CS[C@@]1(F)CC=C1N < C=CC(=[NH2+])[C@@](F)([S-])C[C@H](C)F < C/C=C([NH-])/C(F)=[S+]/CC(C)F
0.0, 6.1 ± 0.8, 10.2 ± 0.8, 48.6 ± 2.1

N=C1CNC(O)C1 < N=C1CCN(O)C1 < NC1=CN(O)CC1 < [NH2+]=C1CCN([O-])C1
0.0, 35.0 ± 0.5, 37.4 ± 0.5, 72.3 ± 0.5

CCC(C)(O)C(C)=O < CCC(C)(O)CC=O < CC[C@@](C)(O)[C@@H]1CO1
0.0, 7.3 ± 0.3, 28.6 ± 0.3